Lowest calculated barriers found (electronic energies, gas phase; products apart; closed-shell steps only; machine-learned potential)

B/C=C(\O)OCC#C
1. BCC(=O)OCC#C; barrier 42.3 ± 0.6 kcal/mol, ΔE = -10.6 ± 0.6 kcal/mol  ([1,3] hydrogen shift)
2. BC=C=O.C#CCO; barrier 48.7 ± 0.6 kcal/mol, ΔE = 9.6 ± 0.6 kcal/mol
3. B/C=C(\O)OC=C=C; barrier 66.5 ± 0.6 kcal/mol, ΔE = 0.1 ± 0.6 kcal/mol  ([1,3] shift of a group)
CC1CCN(C(F)=S)S1
1. CC1CCN=C(F)SS1; barrier 46.5 ± 0.6 kcal/mol, ΔE = -4.0 ± 0.6 kcal/mol  ([1,3] shift of a group)
2. C=CC(C)S/N=C(/F)S; barrier 64.9 ± 0.6 kcal/mol, ΔE = 20.8 ± 0.6 kcal/mol
3. C=CCCN(S)C(F)=S; barrier 66.1 ± 2.1 kcal/mol, ΔE = 22.9 ± 0.7 kcal/mol
4. F[C@]1(S)C[C@@H]2CCN1S2; barrier 81.8 ± 0.7 kcal/mol, ΔE = 7.2 ± 0.6 kcal/mol
C[C@H]1C=N[C@](C)(F)C1
1. CC1=CN=C(C)C1.F; barrier 53.8 ± 0.6 kcal/mol, ΔE = 11.7 ± 0.6 kcal/mol  (loss of hydrogen fluoride)
2. CC1=N[C@@H](F)[C@H](C)C1; barrier 55.9 ± 0.6 kcal/mol, ΔE = -1.0 ± 0.6 kcal/mol  ([1,3] shift of a group)
3. C=C1CC(C)C=N1.F; barrier 56.3 ± 0.6 kcal/mol, ΔE = 17.1 ± 0.6 kcal/mol  (loss of hydrogen fluoride)
4. CC1=CC(C)C=N1.F; barrier 57.6 ± 0.6 kcal/mol, ΔE = 14.9 ± 0.6 kcal/mol  (loss of hydrogen fluoride)
5. C[C@H]1[C]N[C@](C)(F)C1; barrier 78.8 ± 0.6 kcal/mol, ΔE = 32.8 ± 0.6 kcal/mol  ([1,2] hydrogen shift)
CCCC(C)(C)OCCl
1. C=C(C)CCC.C=O.Cl; barrier 50.9 ± 0.6 kcal/mol, ΔE = 31.9 ± 0.6 kcal/mol
2. C=C(C)CCC.OCCl; barrier 60.5 ± 0.6 kcal/mol, ΔE = 17.2 ± 0.6 kcal/mol
3. CCC=C(C)C.OCCl; barrier 62.9 ± 0.6 kcal/mol, ΔE = 16.3 ± 0.6 kcal/mol
O=[N+]([O-])C1C=CC=[O+]1
1. O=[N+]1O[C@H]2C=C[C@@H]1O2; barrier 11.1 ± 0.6 kcal/mol, ΔE = 10.2 ± 0.6 kcal/mol  (ring closure (ring of 5))
CC[C@H]1C[C@H]2C[C@]1(C)C(N)=N2
1. CC[C@H]1C[C@H]2C[C@]1(C)C(=N)N2; barrier 54.4 ± 0.8 kcal/mol, ΔE = 0.1 ± 0.8 kcal/mol  ([1,3] hydrogen shift)
2. C=C1CC(CCCC)N=C1N; barrier 83.1 ± 2.2 kcal/mol, ΔE = 9.1 ± 0.8 kcal/mol
3. CC[C@H]1C[C@H](N=C=N)C[C@H]1C; barrier 95.5 ± 0.8 kcal/mol, ΔE = 15.4 ± 0.8 kcal/mol
4. CC[C@H]1C[C@H]2[C@@H]3N2[C@H](N)[C@]13C; barrier 96.1 ± 2.2 kcal/mol, ΔE = 42.1 ± 0.8 kcal/mol
5. C=C1C[C@@H](/N=C/N)C[C@@H]1CC; barrier 106.2 ± 0.8 kcal/mol, ΔE = 16.5 ± 0.8 kcal/mol
C[C@]1(C=O)CO[C@H](S)C1
1. CC(C=O)(CO)CC=S; barrier 38.9 ± 0.6 kcal/mol, ΔE = 10.6 ± 0.6 kcal/mol
2. CC1(C=O)C=COC1.S; barrier 57.9 ± 0.7 kcal/mol, ΔE = 20.4 ± 0.6 kcal/mol  (loss of hydrogen sulfide)
3. C=O.CC1=COC(S)C1; barrier 69.9 ± 0.6 kcal/mol, ΔE = 28.4 ± 0.6 kcal/mol  (loss of formaldehyde)
4. COC(S)CC(C)=C=O; barrier 74.2 ± 0.6 kcal/mol, ΔE = 20.2 ± 0.6 kcal/mol
5. CC(C)(C=O)COC=S; barrier 77.8 ± 0.6 kcal/mol, ΔE = 4.5 ± 0.6 kcal/mol
6. C=C1COC(S)C1.C=O; barrier 83.0 ± 0.7 kcal/mol, ΔE = 33.0 ± 0.6 kcal/mol  (loss of formaldehyde)
CC(=O)/C=C(\[O-])CC=O
1. C=C([O-])C(C=O)C(C)=O; barrier 36.5 ± 0.4 kcal/mol, ΔE = 17.1 ± 0.4 kcal/mol  ([1,3] shift of a group)
2. CC(=O)CC(=O)/C=C/[O-]; barrier 54.1 ± 0.4 kcal/mol, ΔE = -2.4 ± 0.4 kcal/mol  ([1,3] hydrogen shift)
3. CC(=O)CC(=O)/C=C\[O-]; barrier 55.2 ± 0.4 kcal/mol, ΔE = -3.7 ± 0.4 kcal/mol  ([1,3] hydrogen shift)
4. C=C([O-])CC(=O)CC=O; barrier 68.9 ± 0.4 kcal/mol, ΔE = 18.8 ± 0.4 kcal/mol  ([1,3] hydrogen shift)
5. CC(=O)/C=C([O-])/C=C/O; barrier 69.2 ± 0.4 kcal/mol, ΔE = 10.4 ± 0.4 kcal/mol  ([1,3] hydrogen shift)
C=CC(N)OCOC
1. C/C=C/N.COC=O; barrier 40.8 ± 0.6 kcal/mol, ΔE = -11.5 ± 0.6 kcal/mol
2. C/C=C\N.COC=O; barrier 44.5 ± 0.6 kcal/mol, ΔE = -11.8 ± 0.6 kcal/mol
3. C=O.COC/C=C/N; barrier 51.2 ± 0.6 kcal/mol, ΔE = 17.2 ± 0.6 kcal/mol  (loss of formaldehyde)
4. C=CC=N.COCO; barrier 53.0 ± 0.6 kcal/mol, ΔE = 11.5 ± 0.6 kcal/mol
5. C=CC=O.COCN; barrier 66.8 ± 0.6 kcal/mol, ΔE = 8.2 ± 0.6 kcal/mol
6. C=CC(N)OC.C=O; barrier 80.8 ± 0.6 kcal/mol, ΔE = 16.1 ± 0.6 kcal/mol  (loss of formaldehyde)
7. C=C.COCOC=N; barrier 101.4 ± 0.6 kcal/mol, ΔE = 14.1 ± 0.6 kcal/mol  (loss of ethylene)
C[C@H]1C[C@@H]2CC(C#N)=C21
1. C=C(C#N)C1=CCC1C; barrier 26.5 ± 0.6 kcal/mol, ΔE = -28.4 ± 0.6 kcal/mol  (ring opening)
2. C=CCC(=C=CC)C#N; barrier 43.8 ± 2.1 kcal/mol, ΔE = -18.1 ± 0.6 kcal/mol
C/C(=N\C(=N)[SiH3])C(N)=O
1. C=C(/N=C(\N)[SiH3])C(N)=O; barrier 29.1 ± 0.6 kcal/mol, ΔE = -1.8 ± 0.6 kcal/mol  ([1,5] hydrogen shift)
2. C/C(=N\C(=N)[SiH3])C(=N)O; barrier 49.3 ± 0.6 kcal/mol, ΔE = 13.9 ± 0.6 kcal/mol  ([1,3] hydrogen shift)
3. C/C(=C(\N)O)N1[SiH2]C1=N; barrier 68.0 ± 0.6 kcal/mol, ΔE = 20.7 ± 0.6 kcal/mol
CC(=C=O)/C(N)=C/CN
1. NCC/C(N)=C1\CC1=O; barrier 62.2 ± 0.6 kcal/mol, ΔE = 20.9 ± 0.6 kcal/mol
2. C[C@H]1C(=N)[C@H](CN)C1=O; barrier 69.3 ± 0.6 kcal/mol, ΔE = -1.5 ± 0.6 kcal/mol
3. CC#CO.N=C=CCN; barrier 72.3 ± 0.6 kcal/mol, ΔE = 62.4 ± 0.6 kcal/mol
4. CC1C(=O)N/C1=C\CN; barrier 73.1 ± 0.6 kcal/mol, ΔE = -13.2 ± 0.6 kcal/mol
5. C/C(C=O)=C(N)\C=C\N; barrier 78.7 ± 0.7 kcal/mol, ΔE = -16.7 ± 0.6 kcal/mol  ([1,5] hydrogen shift)